Easiest reactions found, calculated (electronic energies, gas phase; products apart; ±0.6 kcal/mol)

Start: COC1(S)CC(=S)C1=O

| product | reaction energy (kcal/mol) | barrier (kcal/mol) | kind |
|---|---|---|---|
| COC(=S)CC(S)=C=O | -15 | 30 |  |
| C=C(S)C(=O)C(=S)OC | -16 | 36 |  |
| CO.O=C1C(=S)CC1=S | 20 | 42 | loss of methanol |
| CO[C@]12CC(=S)[C@@]1(O)S2 | 9 | 42 |  |
| COC1(S)C=C(S)C1=O | -2 | 71 | [1,3] hydrogen shift |